Calculated reaction energies (gas phase, no zero-point energy; products apart; ±3 kJ/mol)

COC1(C#N)NC=CN=C1C
→ C=O.CC1=C(C#N)NC=CN1: ΔE = +80 kJ/mol  (loss of formaldehyde)
→ CO[C@]1(C#N)N=CC=N[C@H]1C: ΔE = +21 kJ/mol  ([1,5] hydrogen shift)
→ COC1C=NC(C)=C(C#N)N1: ΔE = -13 kJ/mol  ([1,5] shift of a group)
→ C=O.CC1=NC=CNC1=C=N: ΔE = +152 kJ/mol  (loss of formaldehyde)
→ CO[C@]1(C#N)N=CC=N[C@@H]1C: ΔE = +24 kJ/mol  ([1,5] hydrogen shift)
→ C[C@]12CO[C@@]1(C#N)NCC=N2: ΔE = +16 kJ/mol
→ C=C1NC=CNC1(C#N)OC: ΔE = +38 kJ/mol  ([1,3] hydrogen shift)